Computed reactions, easiest found (gas phase, no zero-point energy; relative to separate molecules; ±1.1 kcal/mol)

reactant: CC(=O)OC(=O)Cc1ccc(C#N)cc1.N
product: CC(=O)OC(N)(O)Cc1ccc(C#N)cc1
barrier: 29.4 kcal/mol
reaction energy: -10.9 kcal/mol